Calculated relative energies of isomers, kcal/mol (electronic energies, gas phase; best shapes found; ±0.5 kcal/mol)

isomer,energy
N#C/C=C\[C-]=C/N,0
C#CC(N)[CH-]C#N,13
N#C[C@@H]1C=[C-][C@@H]1N,26

isomer,energy
CS[C@@H](C)[C@@H]1[SiH2]CN[C@@H]1C,0
C/C=C(\[SiH2]CN)C(C)SC,9
C=C[C@@H]([SiH2]CN)[C@H](C)SC,13
CN[C@H](C)C(=[SiH2])[C@H](C)SC,38

isomer,energy
C=CCC1CC=CO1,0
C=C/C=C/C/C=C\O,6
C=C[C@@H]1CC[C@@H]1C=O,7
O/C=C\CC1C=CC1,19
C/C=C\C1C/C1=C\O,26
C=C=C[C@@H]1C[C@H]1CO,31
O[C@@H]1CC=C[C@H]2C[C@H]12,31

isomer,energy
CCCC(C)(C)C=N,0
CCC[C@@]1(C)C[C@@H]1N,12
CCC[C@@]1(C)[CH-][C@@H]1[NH3+],84

isomer,energy
C=C1C=CC[SiH2]C1=C,0
C=C1C=C[C@@H]2[SiH2][C@@H]2C1,15
C=C=C/C=C/[SiH2]C=C,34
C=C1C=C[C@@H]2[SiH2][C@H]2C1,34
C=C/C=C\C1[SiH2]C1=C,45

isomer,energy
BO[C@@H]1CC[C@H]1C,0
BOCCCC=C,1
[BH3-][OH+]C1C=CCC1,30
[BH3-][O+]1C=CCC1C,34
[BH3-]/[O+]=C/CCC=C,40